Lowest calculated barriers found (gas phase, no zero-point energy; reactants and products apart; closed-shell steps only; from a machine-learned potential, ±0.6 kcal/mol)

Reactions of C=C1CNP1.CNCC(C)=N

| product | barrier (kcal/mol) | reaction energy (kcal/mol) |
|---|---|---|
| CC(=N)CN(C)CC1CNP1 | 45.5 | -21.4 |

Reactions of CC(=O)[NH+]=C=NCN

| product | barrier (kcal/mol) | reaction energy (kcal/mol) |
|---|---|---|
| CC(=[OH+])N=C=NCN | 38.1 | -4.0 |

Reactions of CCN/C=N/CC(C)=O

| product | barrier (kcal/mol) | reaction energy (kcal/mol) |
|---|---|---|
| CC/N=C/NCC(C)=O | 48.8 | -1.9 |
| CCN[C@@H]1N=C[C@H](C)O1 | 50.9 | 5.5 |
| CCN[C@@H]1N=C[C@@H](C)O1 | 55.2 | 6.1 |
| C=C.CC(=O)CNC=N | 59.6 | 19.2 |
| CC/N=C\N1CC1(C)O | 59.6 | 27.4 |
| C=C(O)C/N=C/NCC | 69.5 | 9.4 |

Reactions of C[C@@H]1OC[C@@H](F)C1=S

| product | barrier (kcal/mol) | reaction energy (kcal/mol) |
|---|---|---|
| CC1OC=CC1=S.F | 62.6 | -5.0 |
| C=CC(=S)C(F)CO | 68.5 | 8.7 |
| C[C@@H]1[O+]=CC[C@]1(F)[S-] | 70.7 | 36.6 |
| C[C@@H]1O[C@@H](CF)C1=S | 86.7 | 15.2 |